Computed reactions, easiest found (electronic energies, gas phase; closed-shell steps only; from a machine-learned potential, ±3 kJ/mol)

# C[C@@H]1CS[C@@](O)(ON)C1
  CC(CS)CC(=O)ON   activation energy 213 kJ/mol, energy change -15 kJ/mol
  CC(/C=C(/O)ON)CS   activation energy 224 kJ/mol, energy change 94 kJ/mol